Calculated relative energies of isomers, kJ/mol (gas phase, electronic energies; best shapes found; from a machine-learned potential)

isomer,energy
O/C=C1\N\C1=C\O,0
O=CC1=C(CO)N1,45 ± 2
[O-]/C=C1/[NH2+]C12CO2,128 ± 2
OC1OCC2=C1N2,129 ± 2

isomer,energy
OC1CN=C(F)CO1,0
OC1(F)COC=CN1,1 ± 2
F[C@]12CO[C@H](CN1)O2,23 ± 2
OC1CNC(F)=CO1,38 ± 2
NCC1OC=C(F)O1,99 ± 2
C=[O+][CH-]CNC(=O)F,193 ± 2

isomer,energy
CC1=NC2CCCB2N1,0
C=C=NC1CCCB1N,78 ± 3
C=C=NCCCCB=N,181 ± 3
C#C/N=C/CCCBN,214 ± 3
CC#[N+]C1CCC[B-]1=N,286 ± 3

isomer,energy
O=C(CCl)OCO,0
O=C(Cl)COCO,50 ± 2
OC1(Cl)COCO1,62 ± 2

isomer,energy
CN1CNC(=N)/C1=C\OC=N,0
CN(CN)/C(C#N)=C/OC=N,31 ± 3
CN(CN)C(=C=NC=N)C=O,110 ± 3

isomer,energy
F[C@H]1[C@@H]2C=C[C@@]1(Cl)NO2,0
O=N[C@]1(Cl)CC=C[C@@H]1F,9 ± 3
ON[C@]1(Cl)C=C=C[C@@H]1F,252 ± 3

isomer,energy
C/C=C1\NNC(C)(C)C1=O,0
C=C(C)C(=O)/C(=C/C)NN,72 ± 3
C/C=C(\N=[NH2+])C([O-])=C(C)C,205 ± 9
C/C=C(\[NH+]=N)C([O-])=C(C)C,232 ± 9

isomer,energy
C=C(C)C[SiH2]c1ccc(Cl)cc1,0
C=CCC[SiH2]c1ccc(Cl)cc1,20 ± 4
Clc1ccc([SiH2]CC2CC2)cc1,42 ± 4
CC[C@H]1C[Si@@H]1c1ccc(Cl)cc1,51 ± 4
ClC1=C[C@H]2[C@@H](C=C1)[Si@H]2CC1CC1,201 ± 4

isomer,energy
C[C@H]1COCN[C@@H]1F,0
CC(C)OC/N=C\F,58 ± 2
CCCOC/N=C\F,69 ± 2

isomer,energy
C=C(/C(N)=N\C)C(C)C=O,0
C=C(O/C=C/C)/C(N)=N\C,65 ± 3
C=C=C(N)N(C)O/C=C/C,305 ± 3